Lowest calculated barriers found (gas phase, electronic energies; reactants and products apart; closed-shell steps only)

reaction, barrier, reaction energy (eV)
Br.CC#N >> CC(=N)Br  1.37 ± 0.01  -0.20 ± 0.02
Br.CC#N >> C#N.CBr  3.98 ± 0.09  0.52 ± 0.02
Br.CC#N >> C.N#CBr  4.41 ± 0.01  0.69 ± 0.01
N#CC(F)F.[SiH4] >> FC(F)/C=N/[SiH3]  2.14 ± 0.02  -1.17 ± 0.02
N#CC(F)F.[SiH4] >> F[SiH3].N#CCF  3.16 ± 0.02  -2.08 ± 0.02
N#CC(F)F.[SiH4] >> N#CC(F)(F)[SiH3].[H][H]  3.38 ± 0.02  0.46 ± 0.02
COC(=O)C#N.c1ccncc1 >> COC(=O)C1=N[C@H]2C=C[C@@H]1C=N2  1.54 ± 0.04  0.40 ± 0.04
COC(=O)C#N.c1ccncc1 >> COC(=O)C1=N[C@H]2C=C[C@@H]1N=C2  1.56 ± 0.04  0.43 ± 0.04
COC(=O)C#N.c1ccncc1 >> N#CC(=O)OCC1C=CCN=C1  3.14 ± 0.04  0.43 ± 0.04
COC(=O)C#N.c1ccncc1 >> COC(=C=N)Oc1ccccn1  4.07 ± 0.04  1.44 ± 0.04
B[C@H]1C[Si@H](N)[C@@]1(C)SCCC >> B[C@@H](C[SiH]=N)[C@H](C)SCCC  3.17 ± 0.03  1.32 ± 0.03
B[C@H]1C[Si@H](N)[C@@]1(C)SCCC >> CCC[S+]1[BH2-]C(C)C1(C)[SiH]=N  3.19 ± 0.03  1.03 ± 0.03
S=C1CC1(S)Br.SN1CCSC1 >> [S-][N+]1(SC2CC2(S)Br)CCSC1  0.31 ± 0.04  -0.36 ± 0.04
CC1=C(F)[Si](C)(CN)C1 >> C=C(C)/C(F)=[Si](/C)CN  1.90 ± 0.03  1.37 ± 0.03
CC1=C(F)[Si](C)(CN)C1 >> C=N.CC1C[Si](C)=C1F  2.75 ± 0.03  2.47 ± 0.03
CC1=C(F)[Si](C)(CN)C1 >> CC1=C([Si](C)(F)CN)C1  3.30 ± 0.03  -0.95 ± 0.03
CC1=C(F)[Si](C)(CN)C1 >> C[C@H]1C[Si@]2(C)CN[C@]12F  3.49 ± 0.03  0.52 ± 0.03
CC1=C(F)[Si](C)(CN)C1 >> C=[Si](CN)C/C(C)=C/F  3.50 ± 0.03  1.37 ± 0.03
CC1=C(F)[Si](C)(CN)C1 >> C=[Si](CN)C(F)=C(C)C  3.61 ± 0.03  1.31 ± 0.03
CS.N#COc1ccccc1 >> CSC(=N)Oc1ccccc1  1.90 ± 0.03  -1.05 ± 0.03
CS.N#COc1ccccc1 >> CSC1(OC#N)C=CCC=C1  2.07 ± 0.04  0.42 ± 0.03
CS.N#COc1ccccc1 >> CSC1C=CC(OC#N)=CC1  2.64 ± 0.09  0.42 ± 0.04
CS.N#COc1ccccc1 >> CS[C@H]1C=CC=C[C@@H]1OC#N  2.67 ± 0.09  0.42 ± 0.03
CS.N#COc1ccccc1 >> N#COC1(CS)C=CC=CC1  4.64 ± 0.04  0.31 ± 0.03
C=CC#N.F >> C=CC(=N)F  2.01 ± 0.02  -0.23 ± 0.02
C=CC#N.F >> N#CCCF  2.19 ± 0.02  -0.52 ± 0.02
C=CC#N.F >> CC(F)C#N  2.40 ± 0.02  -0.44 ± 0.02
C=CC#N.F >> N=C=CCF  2.67 ± 0.02  0.59 ± 0.02
C=CC#N.F >> C=C/C=N/F  3.90 ± 0.02  1.79 ± 0.02